Computed reactions, easiest found (electronic energies, gas phase; relative to separate molecules; from a machine-learned potential)

Reactions of C=CC(=C)C.COCC=O

| product | reaction energy (kJ/mol) | barrier (kJ/mol) | kind |
|---|---|---|---|
| COCC1CC(C)=CCO1 | -113 ± 2 | 103 ± 2 | [4+2] cycloaddition |
| C=CC(=C)CC(O)COC | -68 ± 2 | 139 ± 2 | addition |
| C=CC(C)(C)O/C=C/OC | -19 ± 2 | 153 ± 2 | addition |
| C=C=C(C)CC(O)COC | -16 ± 2 | 183 ± 2 | addition |
| C=CC(C)CO/C=C/OC | -10 ± 2 | 188 ± 2 | addition |
| C=C=C(C)COCCOC | 39 ± 2 | 231 ± 2 | addition |
| C/C=C(/C)CCOCC=O | -93 ± 2 | 232 ± 9 | addition |